Loss of hydrogen, calculated (gas phase, electronic energies; reactants and products apart; closed-shell steps only; ±0.5 kcal/mol)

(reaction energy; kcal/mol)
N=CF>>N#CF.[H][H]  +44
COCC[SiH2]C>>C[SiH]1CCOC1.[H][H]  +15
CS(=O)(=O)C=N>>CS(=O)(=O)C#N.[H][H]  +29
N=CC=O>>N=C=C=O.[H][H]  +60
CC1CC=NCN1S>>CC1CC=NC=[N+]1[S-].[H][H]  +28
BNC(CNCC)SS>>CCNCC1NBSS1.[H][H]  -4
[BH3-]/[O+]=C(/F)CC>>FC1=[O+][BH2-]CC1.[H][H]  +11
C=N>>[C-]#[NH+].[H][H]  +32
O/C=C(\O)CF>>O=CC(=O)CF.[H][H]  +27
OCSC[SiH](Br)CO>>OCSC[Si]1(Br)CO1.[H][H]  +21
N=CC1CC1>>N#CC1CC1.[H][H]  +16
N=COC(F)(F)F.NN>>N#COC(F)(F)F.NN.[H][H]  +40